Calculated reactions (electronic energies, gas phase; relative to separate molecules; machine-learned potential, ±4 kJ/mol)

**C#CC(O)PS.C=C(CC)PC**

| product | barrier (kJ/mol) | kind |
|---|---|---|
| CC/C(C/C=C/C(O)PS)=P\C | 105 | addition |
| C=C(C/C(=C/C)PC)C(O)PS | 136 | addition |
| C#C[C@@H](O)P(S)C[C@@H](CC)PC | 261 | addition |